Calculated reaction energies (gas phase, electronic energies; reactants and products apart; machine-learned potential, ±0.5 kcal/mol)

From C/C(Cl)=C/C(=O)P
→ C/C(Cl)=C/C(O)=P: energy change +4 kcal/mol
→ C[C@H](Cl)[C@H]1PC1=O: energy change +9 kcal/mol
→ C/C(Cl)=C/C1OP1: energy change +5 kcal/mol
→ CC(Cl)=C=C(O)P: energy change +24 kcal/mol

---

From NOC([SiH3])CF
→ C=CON.F[SiH3]: energy change -25 kcal/mol
→ N[SiH3].O=CCF: energy change -43 kcal/mol
→ F/C=C/O[SiH3].N: energy change -44 kcal/mol
→ N.O=C([SiH3])CF: energy change -30 kcal/mol
→ FCC1ON[SiH2]1.[H][H]: energy change +22 kcal/mol
→ C=C([SiH3])ON.F: energy change +7 kcal/mol
→ NOC(F)C[SiH3]: energy change -15 kcal/mol

---

From C=CC1(N)CO1
→ C=CC(=N)CO: energy change -15 kcal/mol
→ C=C=C(N)CO: energy change +4 kcal/mol
→ NC1=CCCO1: energy change -23 kcal/mol
→ C[C@H]1N[C@]12CO2: energy change +22 kcal/mol

---

From C#CPOC.CC(=O)S
→ COP/C=C/OC(C)=S: energy change -23 kcal/mol
→ C=C(OC(C)=S)POC: energy change -19 kcal/mol
→ COP=C=CC(C)(O)S: energy change -13 kcal/mol
→ COP=C=COC(C)S: energy change -5 kcal/mol
→ C=C(POC)SC(C)=O: energy change -34 kcal/mol
→ COP/C=C/SC(C)=O: energy change -33 kcal/mol
→ CO[PH]#CCSC(C)=O: energy change +11 kcal/mol